[1,3] shift of a group: 4 computed examples (gas phase, no zero-point energy; closed-shell steps only; from a machine-learned potential, ±2 kJ/mol)

reaction energy in kJ/mol
CC[C@@H]1C(=O)[C@]1(N)C=O>>CCC1C(=O)OC=C1N  -178
CC#CC[SiH](O)O>>C=C=C(C)[SiH](O)O  4
ONC([SiH3])(Br)C#CF>>ONC(F)=C=C([SiH3])Br  -78
C=NC=C=C(C)SC>>C=N/C=C(\C)C(C)=S  -91